Isomers, calculated energies in kJ/mol (electronic energies, gas phase; best shapes found; from a machine-learned potential)

CNC1=C(C)C(C)SC1 < C=C(NC)C(C)C(C)=S < CN=C=C(C)C(C)SC < CN[C@@H]1[C@@H]2S[C@H](C)[C@]12C
0, 54 ± 3, 100 ± 3, 127 ± 3

[S-]c1c[s+]no1 < [O-]C(=S)C1N=[S+]1 < O=NC1SC1=S < S=C1ON2SC12
0, 60 ± 9, 70 ± 2, 79 ± 2

C=CCN1CONC1=O < C1COC2=NOCN2C1 < C=CCOC1=NOCN1 < C1=[N+]2CCCOC2[N-]O1
0, 19 ± 3, 78 ± 3, 139 ± 3

CC(=O)CSCCN < NCCSCCC=O < NCCS/C=C/CO < NCCSCC1CO1
0, 41 ± 2, 82 ± 2, 124 ± 2